Calculated start, saddle point and product (gas phase, no zero-point energy; from a machine-learned potential, ±0.8 kcal/mol)

CC(=C=O)[C@@](C)(N)[C@](C)(N)O → CC(=O)C(C)(N)C(C)=C=O.N (loss of ammonia)

Reactant (Å):
C -2.645 -0.081 0.749
C -1.368 0.547 0.235
C -1.415 1.848 0.020
O -1.573 3.000 -0.077
C -0.217 -0.338 -0.223
C -0.102 -1.549 0.697
N -0.562 -0.843 -1.555
C 1.106 0.485 -0.208
C 2.311 -0.287 -0.722
N 1.441 1.044 1.087
O 0.842 1.572 -1.092
H -2.988 -0.842 0.046
H -3.433 0.662 0.853
H -2.497 -0.549 1.723
H 0.118 -1.256 1.722
H 0.687 -2.217 0.350
H -1.032 -2.110 0.686
H -0.544 -0.078 -2.218
H 0.112 -1.533 -1.861
H 2.528 -1.163 -0.113
H 2.151 -0.595 -1.752
H 3.177 0.373 -0.696
H 2.003 0.405 1.629
H 0.603 1.260 1.613
H 1.398 2.296 -0.786

Transition state (Å), 36.6 kcal/mol above it:
C -2.657 0.061 0.646
C -1.326 0.571 0.145
C -1.275 1.845 -0.243
O -1.538 2.969 -0.425
C -0.233 -0.400 -0.226
C -0.133 -1.546 0.775
N -0.565 -0.988 -1.525
C 1.070 0.430 -0.306
C 2.295 -0.311 -0.807
N 1.404 1.076 1.054
O 0.843 1.621 -0.958
H -3.040 -0.709 -0.024
H -3.388 0.866 0.690
H -2.576 -0.369 1.646
H 0.094 -1.192 1.781
H 0.645 -2.250 0.476
H -1.074 -2.088 0.808
H -0.565 -0.254 -2.226
H 0.120 -1.681 -1.799
H 2.508 -1.213 -0.233
H 2.146 -0.576 -1.850
H 3.154 0.357 -0.761
H 2.271 0.804 1.500
H 0.615 1.041 1.691
H 1.308 1.988 0.276

Product (Å), at 2.5 kcal/mol:
C -2.711 -0.096 0.380
C -1.385 0.495 -0.045
C -1.290 1.813 -0.018
O -1.393 2.967 0.104
C -0.298 -0.423 -0.542
C -0.021 -1.541 0.458
N -0.760 -1.046 -1.794
C 0.971 0.381 -0.835
C 2.267 -0.357 -1.020
N 1.561 1.264 2.055
O 0.918 1.590 -0.946
H -3.056 -0.799 -0.377
H -3.465 0.679 0.496
H -2.629 -0.627 1.331
H 0.381 -1.131 1.382
H 0.697 -2.254 0.053
H -0.943 -2.081 0.662
H -0.897 -0.340 -2.507
H -0.090 -1.723 -2.140
H 2.668 -0.564 -0.027
H 2.139 -1.305 -1.537
H 2.966 0.275 -1.560
H 2.061 1.476 2.909
H 0.580 1.431 2.246
H 1.831 1.966 1.376

Changing bonds at start, saddle and product (Å; atoms numbered as listed): C8-N10 1.45, 1.54, 3.08; O11-H25 0.96, 1.37, 2.52; N10-H25 2.25, 1.20, 1.01